Computed reactions and their energies (gas phase, electronic energies; reactants and products apart; closed-shell steps only; from a machine-learned potential)

From CC([SiH3])Cl.c1ccoc1
  C[C@H](Cl)[SiH2][C@H]1C=CCO1   ΔE -0.30 ± 0.03 eV
  C[C@]([SiH3])(Cl)[C@H]1C=CCO1   ΔE -0.27 ± 0.03 eV
  [SiH3][C@H](Cl)C[C@@H]1C=CCO1   ΔE -0.18 ± 0.03 eV

---

From CC(Cl)c1ccc(C#N)cc1.O
  CC(Cl)c1ccc(C(=N)O)cc1   ΔE -0.41 ± 0.04 eV
  C[C@H](Cl)C1=C[C@@H](O)[C@H](C#N)C=C1   ΔE +0.98 ± 0.04 eV
  C[C@H](Cl)[C@@H]1C=CC(C#N)=C[C@H]1O   ΔE +1.01 ± 0.04 eV
  C[C@H](Cl)[C@H]1C=CC(C#N)=C[C@@H]1O   ΔE +0.97 ± 0.04 eV
  C[C@H](Cl)C1=C[C@H](O)[C@@H](C#N)C=C1   ΔE +0.98 ± 0.04 eV
  C[C@H](Cl)C1=CC[C@](O)(C#N)C=C1   ΔE +1.05 ± 0.04 eV

---

From C=C1C(CC)N1O
  CCC1C(C)=[N+]1[O-]   ΔE +0.25 ± 0.02 eV
  C=[C-]/[N+](O)=C/CC   ΔE +1.03 ± 0.02 eV
  C/C=C/C1=NC1.O   ΔE -1.21 ± 0.02 eV
  CCC1N=C1CO   ΔE -1.46 ± 0.02 eV
  C=C.CC1=CN1O   ΔE +1.77 ± 0.02 eV

---

From CC(Cl)C(F)(F)F
  C=CC(F)(F)F.Cl   ΔE +0.85 ± 0.02 eV
  CC(F)C(F)(F)Cl   ΔE +0.49 ± 0.02 eV
  CC(Cl)=C(F)F.F   ΔE +1.38 ± 0.02 eV
  FC(F)(F)CCCl   ΔE -0.05 ± 0.02 eV
  C=CC(F)(F)Cl.F   ΔE +1.16 ± 0.02 eV
  CF.FC(F)=CCl   ΔE +2.15 ± 0.02 eV

---

From C=P.COCCCCl
  COCC(CCl)PC   ΔE -1.20 ± 0.02 eV
  COPCCCCCl   ΔE -1.76 ± 0.02 eV
  CCPOCCCCl   ΔE -1.86 ± 0.02 eV
  COC(CCCl)PC   ΔE -1.18 ± 0.02 eV

---

From CC(=C=O)N1NC1(C)Cl
  CC(=N)/N=C(/C)C(=O)Cl   ΔE -2.36 ± 0.03 eV
  CC#N.CC(=N)Cl.[C-]#[O+]   ΔE -2.03 ± 0.03 eV

---

From C=CC(F)(CN)NCN=C
  C=C/C(CN)=N\CN=C.F   ΔE +0.56 ± 0.03 eV
  C/C=C(\F)CN.C=NC=N   ΔE +0.58 ± 0.03 eV
  C=CC(F)(CN)N=C.C=N   ΔE +0.84 ± 0.03 eV

---

From O=C1NC1S
  N=C(O)C=S   ΔE -0.99 ± 0.02 eV
  N=C1OC1S   ΔE +0.18 ± 0.02 eV
  N=CS.[C-]#[O+]   ΔE -0.83 ± 0.02 eV